Loss of carbon monoxide, calculated barrier and reaction energy (gas phase, electronic energies; products apart; closed-shell steps only; machine-learned potential, ±0.03 eV)

barrier, reaction energy in eV
- CN[C@]1(C=O)CC[C@@]12CN2 → CN[C]CCC1CN1.[C-]#[O+]: 3.45, 1.16
- NCCC1(N)CCCC1=O → CCCC(=N)CCN.[C-]#[O+]: 3.74, 0.69
- O=C=C1C=NCCO1 → C1=COCC=N1.[C-]#[O+]: 2.72, -0.31
- C=CC(=C=C=N)CC=O → C=CC(=C)C=C=N.[C-]#[O+]: 1.71, -0.53
- CC(=N)C(=O)C(=O)Cl → CC(=N)C(=O)Cl.[C-]#[O+]: 1.43, -0.13
- NC(=C=O)C1CCCN1 → N=CC1CCCN1.[C-]#[O+]: 3.22, -0.26